Loss of hydrogen bromide, calculated (electronic energies, gas phase; products apart; closed-shell steps only; ±0.6 kcal/mol)

barrier, reaction energy in kcal/mol
C=C(Br)OCC=O | Br.C#COCC=O | 58.2 | 41.1
C#CC(Br)(CC)CC | Br.C#C/C(=C\C)CC | 45.5 | 15.8
O[C@@H]1C[C@@](F)(Br)[C@@H]1O | Br.O[C@@H]1C=C(F)[C@@H]1O | 58.5 | 24.0
CC1=C(CO)[C@@H](C)[C@@H]1Br | Br.CC1=CC(C)=C1CO | 59.9 | 54.6
CC(C)(Br)C=N | Br.CC(C)=C=N | 62.9 | 28.3
CC(CO)(CO)C(O)Br | Br.CC(C=O)(CO)CO | 33.2 | 15.5